Calculated reaction energies (gas phase, no zero-point energy; reactants and products apart; closed-shell steps only; from a machine-learned potential)

CC(N)=C=CS.Fn1occso1

| product | reaction energy (kcal/mol) | kind |
|---|---|---|
| CC(=N)/C(=C/S)C1CSON(F)O1 | -43.4 ± 0.9 | addition |

* * *

C/C(C=N)=C\F.CN1OC1(C)N

| product | reaction energy (kcal/mol) | kind |
|---|---|---|
| C[C@@H](C=N)[C@@H](F)N[C@@]1(C)ON1C | -18.8 ± 0.8 | addition |

* * *

C[C@@H](S)[Si@@H](C)N

| product | reaction energy (kcal/mol) | kind |
|---|---|---|
| C[C@H]1S[Si@]1(C)N.[H][H] | +13.0 ± 0.4 | loss of hydrogen |
| CC(C)[SiH](N)S | -15.7 ± 0.4 |  |
| C[C-](S)[SiH](C)[NH3+] | +50.9 ± 0.4 | [1,3] hydrogen shift |
| C=C[SiH](C)N.S | +22.3 ± 0.4 | loss of hydrogen sulfide |
| CC=S.C[SiH2]N | +31.1 ± 0.4 |  |

* * *

CCC(C)(N)S

| product | reaction energy (kcal/mol) | kind |
|---|---|---|
| CCC(C)([NH3+])[S-] | +21.6 ± 0.4 | [1,3] hydrogen shift |
| CCC(C)=N.S | +14.3 ± 0.4 | loss of hydrogen sulfide |
| C=C(S)CC.N | +17.4 ± 0.4 | loss of ammonia |
| C.CCC(N)=S | +2.3 ± 0.4 | loss of methane |
| CC(C)(N)CS | 0.0 ± 0.4 |  |

* * *

BC(Br)C1(Cl)CC1

| product | reaction energy (kcal/mol) | kind |
|---|---|---|
| BCl.BrC=C1CC1 | +5.8 ± 0.5 |  |

* * *

CC1CCC(S)=CS1

| product | reaction energy (kcal/mol) | kind |
|---|---|---|
| C[C@@H]1CC[C@H]2S[C@H]2S1 | +4.0 ± 0.6 |  |
| C=C(S)C=S.C=CC | +42.2 ± 0.6 | retro-[4+2] cycloaddition |
| CC1CCC(=S)CS1 | -0.4 ± 0.6 | [1,3] hydrogen shift |
| C=CCCC(S)C=S | +25.7 ± 0.6 |  |
| C/C=C/C/C(S)=C\S | +22.2 ± 0.6 |  |
| C/C=C/CC(S)C=S | +23.5 ± 0.6 |  |
| CC1CC=C([SH2+])[CH-]S1 | +81.2 ± 0.6 | [1,3] hydrogen shift |

* * *

N=C=NCC=N

| product | reaction energy (kcal/mol) | kind |
|---|---|---|
| N#CN1CC1N | +8.2 ± 0.4 |  |
| C=CNNC#N | +21.4 ± 0.4 | [3,3] sigmatropic shift |
| C#N.C=NC=N | +15.1 ± 0.4 | loss of hydrogen cyanide |
| C=C=N.N#CN | +16.9 ± 0.4 |  |
| N=C1N=CCN1 | -20.4 ± 0.4 |  |
| N#CNCC=N | -6.3 ± 0.4 |  |

* * *

CC1(CCN)NCCO1

| product | reaction energy (kcal/mol) | kind |
|---|---|---|
| C/C(CCN)=N\CCO | +5.2 ± 0.6 |  |
| C/C(CCN)=N/CCO | +7.5 ± 0.6 |  |
| C/C(CCN)=N/CC=O.[H][H] | +34.9 ± 0.6 | loss of hydrogen |
| C.NCCC1=NCCO1 | +3.4 ± 0.6 | loss of methane |